Isomers, calculated energies in kcal/mol (electronic energies, gas phase; best shapes found; machine-learned potential, ±0.5 kcal/mol)

C[C@@]1(N)[C@H](N)O[C@]1(C)N  0
C[C@@]1(N)CNO[C@]1(C)N  27
CC(=N)C(C)(N)CNO  39

[C-]#[N+]CC#CCF  0
CN=C=C=C=CF  13
FCC#CC1=NC1  15
FCC=C=C1C=N1  25
FC=C=C=C1CN1  27

N=COC(=O)C(Br)=C=S  0
O=C(/C=[NH+]\[O-])C(Br)=C=S  48
OC1(C(Br)=C=S)C=NO1  61
S=C=C(Br)[C@]12ON[C@H]1O2  86

CNP(Br)CC=O  0
C=COP(Br)NC  1
CN1C(O)CP1Br  6
CNP(Br)/C=C\O  8
CNP1CC(Br)O1  14